Isomers, calculated energies in kcal/mol (electronic energies, gas phase; best shapes found; from a machine-learned potential)

isomer,energy
CC1=C(C=N)C(=N)CC1=O,0
C=C1C(=O)CC(=N)/C1=C/N,4 ± 1
C=C1C(=O)CC2=C1C(N)N2,40 ± 1

isomer,energy
NCc1cccnc1N[N+](=O)[O-],0
NCc1cccnc1/N=[N+](\[O-])O,11 ± 1
N=[N+]([O-])Oc1ncccc1CN,15 ± 1

isomer,energy
CCO/C(C=O)=N/C,0
CCO/C(C=O)=N\C,1 ± 1
CCOC1=CON1C,64 ± 1
CCOC1[C]ON1C,100 ± 1

isomer,energy
CB1CCSC1C,0
C=CB(C)CCS,18 ± 1
C=CSCCBC,30 ± 1
C/B=C(\C)SCC,43 ± 1
C=BCCSCC,44 ± 1
C[B-]1=CC[SH+]C1C,47 ± 1

isomer,energy
CCC(C)O[SiH2]F,0
CCC(C)(F)O[SiH3],46 ± 1
C[C@@H](F)[C@@H](C)O[SiH3],55 ± 1

isomer,energy
ClCc1ncccc1C1CCC1,0
CCC/C=c1\cccn\c1=C\Cl,19 ± 1
CCC/C=c1\cccn\c1=C/Cl,19 ± 1
C=C1N=CC(Cl)C=C1C1CCC1,26 ± 1

isomer,energy
COc1ccccn1,0
CC1C=CC=NC1=O,12 ± 1
C1=CC2(CO2)N=CC1,40 ± 1
COC1=NC=C=CC1,72 ± 1

isomer,energy
O=[N+]([S-])CN=C=S,0
S=C=NCON=S,6 ± 1
O=NSSC1=NC1,26 ± 1
C=C(N=S)SN=O,37 ± 2
O=NSN1CC1=S,39 ± 1
O=NCC(=S)N=S,42 ± 2

isomer,energy
[N-]=[N+]=NC(=O)c1ncccc1O,0
Oc1cccnc1-c1nnno1,14 ± 1
[O-]C1=C2C(O)=CC=CN2N=[N+]=N1,26 ± 1

isomer,energy
C1=c2cccnc2=CCC1,0
C=Cc1cccnc1C=C,0
C=C=c1nccc/c1=C/C,37 ± 1
C=C[C@@]12C=C[C@H]3CC=C1N32,70 ± 1